Calculated reactions, lowest barriers found (gas phase, electronic energies; relative to separate molecules; from a machine-learned potential, ±4 kJ/mol)

# C1SC2=C1NN2.NC1=C(CCl)C1
* N[C@@]1([C@@]23CS[C@@H]2NN3)C/C1=C/Cl, Ea = 59 kJ/mol   reaction energy -314 kJ/mol